Loss of ethylene, calculated (electronic energies, gas phase; products apart; closed-shell steps only)

(reaction energy, barrier; kcal/mol)
CCP(CCO)NO>>C=C.CCP(O)NO  1.7 ± 0.6  76.5 ± 0.6
C=NC(CC)(ON)C(C)=S>>C/N=C(\ON)C(C)=S.C=C  22.7 ± 0.7  52.2 ± 0.7
CCC(C)(C)C(Br)=C=O>>C=C.CC(C)=C(Br)C=O  21.2 ± 0.6  61.0 ± 0.6
CCOC(CC)CF>>C=C.CCC(O)CF  16.4 ± 0.6  71.5 ± 0.6
CCC(OC)/C(N)=C/N>>C=C.CO/C=C(\N)CN  31.2 ± 0.6  63.2 ± 0.7
CCO/C(Br)=N/CO>>C=C.O=C(Br)NCO  -0.8 ± 0.6  44.0 ± 0.6
CCOCOCN>>C=C.NCOCO  14.9 ± 0.5  73.5 ± 0.5
CCCC(=S)SNN>>C=C.C=C(S)SNN  39.6 ± 0.6  58.1 ± 0.6
CC[Si@@]1(C)CC=CC[C@H]1S>>C=C.C[Si@@H]1CC=CC[C@H]1S  34.3 ± 0.7  90.2 ± 0.7
CCC1(C)CN[SiH2]CC1=O>>C=C.CC1=C(O)C[SiH2]NC1  38.7 ± 0.7  64.6 ± 0.7
CN[SiH2]CCO>>C=C.CN[SiH2]O  -10.3 ± 0.4  37.6 ± 0.4
CCCCCB(C)C>>C=C.CCCB(C)C  25.2 ± 0.6  97.5 ± 2.1